Easiest reactions found, calculated (electronic energies, gas phase; from a machine-learned potential, ±0.6 kcal/mol)

reactant: C/C=C1/CC1=C=CS
product: CCC1=C(C2=CS2)C1
reaction energy: +17.1 kcal/mol
barrier: 37.9 kcal/mol

reactant: C/C=C1/CC1=C=CS
product: C/C=C1/C/C1=C\C=S
reaction energy: -18.4 kcal/mol
barrier: 46.0 kcal/mol

reactant: C/C=C1/CC1=C=CS
product: C/C=C/CC#CC=S
reaction energy: -25.3 kcal/mol
barrier: 47.7 kcal/mol

reactant: C/C=C1/CC1=C=CS
product: C#CC1=C(C(C)S)C1
reaction energy: +4.8 kcal/mol
barrier: 55.2 kcal/mol

* * *

reactant: CCC1=NCBC1
product: B/C=N\C(=C)CC
reaction energy: +26.7 kcal/mol
barrier: 30.6 kcal/mol

reactant: CCC1=NCBC1
product: B/C=C(/CC)N=C
reaction energy: +23.2 kcal/mol
barrier: 43.1 kcal/mol

reactant: CCC1=NCBC1
product: C/C=C1\CBCN1
reaction energy: +6.5 kcal/mol
barrier: 68.8 kcal/mol